Calculated reactions, lowest barriers found (electronic energies, gas phase; products apart; closed-shell steps only; from a machine-learned potential)

product, reaction energy, barrier (kJ/mol)

**C=C(O)CC(N)CC#CN**
CC(=O)CC(N)CC#CN	-40 ± 3	253 ± 3  ([1,3] hydrogen shift)
C=C(O)CC(N)CC=C=N	-50 ± 3	323 ± 3
C=C=CC(N)CC#CN.O	136 ± 3	374 ± 3  (loss of water)

* * *

**C=C=C/N=C(/CCO)NC**
C=C/C=N\C(CCO)=N\C	-54 ± 3	97 ± 3  ([1,5] hydrogen shift)
C=C=CNC(=C)NC.C=O	116 ± 3	169 ± 3  (loss of formaldehyde)

* * *

**FC1=NCCC2C(F)=C12**
C=CC(F)=C=C(F)N=C	-21 ± 3	104 ± 3
FC1=C2[C@H](F)[C@H]2CC=N1	-39 ± 3	145 ± 3  ([1,5] hydrogen shift)
FC1=C=C(F)NCC=C1	-67 ± 3	180 ± 3
FC1=C2C(F)=C2CCN1	90 ± 3	289 ± 3  ([1,5] hydrogen shift)

* * *

**C/C=C1\NCN=C1Br**
CCc1[nH]cnc1Br	-84 ± 2	306 ± 2  ([1,5] hydrogen shift)
CC=C=NC/N=C/Br	129 ± 2	403 ± 3
C=CC1=C(Br)NCN1	57 ± 2	409 ± 2  ([1,5] hydrogen shift)

* * *

**CC(=O)[C@]1(F)C=CC[C@H]1C**
C[C@@H]1C=C[C@@H]2[C@@]1(F)[C@]2(C)O	95 ± 3	207 ± 3
CC(=O)C1=CC=CC1C.F	24 ± 3	230 ± 3  (loss of hydrogen fluoride)
C=CC/C=C\C(F)=C(/C)O	122 ± 3	270 ± 3
C=C(O)[C@]1(F)C=CC[C@H]1C	45 ± 3	295 ± 3  ([1,3] hydrogen shift)
C=C1O[C@@H]2C[C@@H](C)[C@@]1(F)C2	32 ± 3	298 ± 9

* * *

**CCN(C=O)NC1(C)CCO1**
C=C(C)NN(C=O)CC.C=O	66 ± 3	164 ± 3  (retro-[2+2] cycloaddition)
C=C.CCN(C=O)NC(C)=O	-14 ± 3	269 ± 3  (retro-[2+2] cycloaddition)
C.CCN(C=O)/N=C1/CCO1	50 ± 3	426 ± 3  (loss of methane)